Ring closure (ring of 6), calculated barrier and reaction energy (gas phase, electronic energies; closed-shell steps only)

(barrier, reaction energy; kcal/mol)
C=C/N=C(\CN)C(C)C | CC(C)[C-]1C[NH2+]CC=N1 | 44.8 ± 0.7 | +41.4 ± 0.7
C#C/C=C(/Cl)C(=C)S | SC1=C(Cl)C=C=CC1 | 34.1 ± 0.6 | +6.0 ± 0.6
C=C/C(C)=C(CN)\C(F)=C/C | CC1=CCC(C)C(F)=C1CN | 36.0 ± 0.8 | -21.1 ± 0.8
C=C(F)/N=C(\C#CC)C(C)=O | CC(=O)C1=C=C(C)CC(F)=N1 | 34.3 ± 0.8 | +5.0 ± 0.8
C/C(C#CS)=C(\CCl)C(C)N | CC1=C(CCl)C(C)[NH2+]C(S)=[C-]1 | 29.5 ± 0.8 | +28.1 ± 0.8
C#C/N=C(/N=O)N=C=O | O=NC1=NC(=O)C=C=N1 | 19.6 ± 2.1 | +13.9 ± 2.1
C=CC(C=C)=CC=O | C=CC1=CCOC=C1 | 20.4 ± 0.3 | -2.0 ± 0.3
C#C/C(C)=C(/C(=C)O)N(C)[SiH3] | CC1=C=CCC(O)=C1N(C)[SiH3] | 67.9 ± 0.8 | +7.8 ± 0.8